Isomers by computed energy, kcal/mol (electronic energies, gas phase; best shapes found)

isomer,energy
N=C(F)COC=O,0
F[C@]12CO[C@H]1ON2,80 ± 1
FC[C@@]12NO[C@@H]1O2,88 ± 1
ONC1(F)C=[O+][CH-]1,131 ± 2

isomer,energy
O=C(Cl)C1CO1,0
O=C1COC1Cl,4 ± 1
O=CC1(Cl)CO1,11 ± 1
OC1=COC1Cl,23 ± 1
Cl[C@]12CO[C@H]1O2,33 ± 1
Cl[C@H]1O[C@@]12CO2,35 ± 1